[2+2] cycloaddition: 4 computed examples (electronic energies, gas phase; relative to separate molecules; closed-shell steps only; machine-learned potential)

(barrier, reaction energy; kcal/mol)
- CC=C=NC=O.O=C=C1CNS1 → C[C@H]1C(=O)[C@@]2(CNS2)/C1=N\C=O: 8.0 ± 0.8, -47.5 ± 0.8
- N#C/C=C/Cl.O=C=C=NO → N#C[C@H]1/C(=N\O)C(=O)[C@@H]1Cl: 21.6 ± 2.1, -42.2 ± 0.7
- FC1C=C(Cl)S1.O=C=C[SiH3] → O=C1[C@H]([SiH3])[C@@H]2[C@@H](F)S[C@]12Cl: 39.5 ± 0.7, -22.7 ± 0.7
- C=C1OC(F)O1.O=C=S → O=C1SC[C@@]12O[C@H](F)O2: 60.9 ± 0.7, 2.2 ± 0.7